Calculated reaction path (electronic energies, gas phase; machine-learned potential, ±0.7 kcal/mol)

CC[C@](C)(SS)[C@H](Cl)CO → CCC(C)(/C=C/O)SS.Cl (loss of hydrogen chloride)

Reactant (Å):
C -1.714 0.621 -1.242
C -0.468 1.251 -0.625
C 0.332 0.402 0.369
C -0.545 -0.197 1.463
S 1.615 1.497 1.161
S 0.538 2.869 2.208
C 1.201 -0.718 -0.233
Cl 2.322 -0.090 -1.500
C 0.475 -1.912 -0.840
O 1.369 -2.968 -1.109
H -1.487 -0.219 -1.893
H -2.224 1.369 -1.848
H -2.420 0.284 -0.484
H -0.782 2.143 -0.080
H 0.209 1.587 -1.410
H -1.050 0.601 2.005
H -1.310 -0.847 1.044
H 0.054 -0.773 2.168
H 0.402 2.204 3.366
H 1.858 -1.100 0.550
H -0.056 -1.608 -1.743
H -0.243 -2.303 -0.124
H 2.024 -2.640 -1.731

Transition state (Å), 60 kcal/mol above it:
C -1.863 0.425 -1.125
C -0.649 1.149 -0.546
C 0.271 0.395 0.420
C -0.472 -0.130 1.666
S 1.637 1.550 0.926
S 0.732 2.825 2.235
C 0.969 -0.824 -0.047
Cl 2.459 0.263 -1.955
C 0.525 -1.768 -0.985
O 1.126 -3.019 -0.890
H -1.595 -0.228 -1.952
H -2.556 1.163 -1.523
H -2.404 -0.159 -0.380
H -0.998 2.015 0.022
H -0.021 1.527 -1.352
H -0.941 0.717 2.165
H -1.240 -0.844 1.377
H 0.211 -0.610 2.367
H 0.915 2.146 3.380
H 1.894 -1.077 0.463
H 1.157 -1.029 -1.741
H -0.510 -1.763 -1.301
H 1.455 -3.273 -1.755

Product (Å), at 7 kcal/mol:
C -2.132 -0.074 -0.659
C -0.843 0.690 -0.382
C 0.107 -0.012 0.590
C -0.543 -0.244 1.945
S 1.634 1.025 0.812
S 0.998 2.808 1.595
C 0.713 -1.288 0.076
Cl 2.237 1.612 -2.733
C 0.903 -1.561 -1.215
O 1.489 -2.725 -1.606
H -1.926 -1.071 -1.049
H -2.728 0.460 -1.398
H -2.740 -0.183 0.237
H -1.083 1.668 0.042
H -0.322 0.887 -1.319
H -0.937 0.689 2.349
H -1.367 -0.950 1.845
H 0.177 -0.657 2.651
H 1.121 2.502 2.895
H 1.061 -2.002 0.813
H 2.099 1.491 -1.450
H 0.607 -0.889 -2.009
H 1.576 -2.726 -2.560

Changing bonds at start, saddle and product (Å; atoms numbered as listed): C7-Cl8 1.80, 2.65, 4.31; C9-H21 1.09, 1.23, 3.29; Cl8-H21 2.83, 1.85, 1.30